Calculated start, saddle point and product (gas phase, no zero-point energy; machine-learned potential, ±0.6 kcal/mol)

C/C(C=O)=C(/C)N(C)P → C/C(C(C)C=O)=[N+](\C)[PH-] ([1,4] hydrogen shift)

21
reactant, positions in Å
C 1.0 0.9 -1.8
C -0.1 1.0 -0.8
C -1.1 2.1 -1.0
O -1.0 2.9 -1.9
C -0.2 0.1 0.3
C -1.2 0.2 1.4
N 0.7 -1.0 0.3
C 1.2 -1.3 1.7
P 0.5 -2.3 -0.7
H 0.6 0.5 -2.7
H 1.3 2.0 -2.0
H 1.8 0.3 -1.4
H -1.9 2.1 -0.3
H -2.0 1.0 1.2
H -1.8 -0.8 1.5
H -0.7 0.4 2.3
H 1.9 -2.1 1.6
H 0.4 -1.7 2.3
H 1.6 -0.4 2.1
H 0.5 -1.6 -1.9
H -1.0 -2.4 -0.7

21
transition state, 33.7 kcal/mol above the reactant
C 0.7 0.9 -1.9
C -0.4 0.5 -1.0
C -1.6 1.2 -1.2
O -1.9 1.9 -2.2
C -0.1 0.1 0.4
C -0.5 0.8 1.6
N 0.5 -1.1 0.5
C 0.8 -1.7 1.8
P 0.6 -2.2 -0.9
H 0.7 0.5 -2.9
H 0.7 2.0 -2.0
H 1.7 0.7 -1.5
H -2.4 1.1 -0.4
H -1.1 1.7 1.3
H -1.2 0.2 2.2
H 0.3 1.1 2.2
H 1.2 -2.7 1.7
H -0.2 -1.8 2.4
H 1.5 -1.0 2.4
H 1.5 -1.4 -1.7
H -0.5 -0.9 -1.4

21
product, +15.6 kcal/mol relative to the reactant
C 0.7 1.0 -1.8
C -0.4 0.3 -1.1
C -1.7 1.1 -1.2
O -1.8 2.2 -1.7
C -0.1 -0.1 0.3
C -0.4 0.9 1.4
N 0.5 -1.3 0.5
C 0.7 -1.6 1.9
P 1.0 -2.6 -0.5
H 0.5 1.2 -2.9
H 0.9 2.0 -1.3
H 1.6 0.4 -1.8
H -2.6 0.6 -0.7
H -0.6 1.8 0.9
H -1.2 0.6 2.0
H 0.5 1.0 2.0
H 1.0 -2.6 2.0
H -0.2 -1.5 2.5
H 1.5 -1.0 2.3
H 0.9 -1.8 -1.7
H -0.6 -0.7 -1.7

Changing bonds at start, saddle and product (Å; atoms numbered as listed): P9–H21 1.42, 1.77, 2.79; C2–H21 3.54, 1.40, 1.10


N/C(NS)=C(Cl)\C(=C\S)CO → N=C(NS)/C(Cl)=C(/CO)CS ([1,5] hydrogen shift)

20
reactant, positions in Å
N 1.3 -0.5 1.6
C 0.9 -1.1 0.5
N 1.5 -2.3 0.2
S 1.8 -3.4 1.5
C 0.1 -0.5 -0.5
Cl -0.3 -1.4 -1.9
C -0.5 0.8 -0.4
C 0.3 1.9 -0.1
S -0.2 3.5 0.1
C -1.9 1.0 -0.7
O -2.2 1.8 -1.9
H 1.4 -1.2 2.4
H 0.7 0.3 1.9
H 1.2 -2.8 -0.6
H 3.1 -3.3 1.6
H 1.4 1.7 0.1
H -1.3 3.4 -0.7
H -2.4 1.5 0.1
H -2.4 -0.0 -0.8
H -1.7 1.3 -2.6

20
transition state, 27.3 kcal/mol above the reactant
N 1.4 -0.4 1.4
C 0.9 -1.2 0.5
N 1.0 -2.5 0.6
S 1.8 -3.3 1.8
C 0.0 -0.6 -0.5
Cl -0.7 -1.8 -1.6
C -0.5 0.6 -0.4
C 0.2 1.6 0.4
S -0.7 3.1 0.9
C -1.8 1.0 -1.1
O -1.6 2.0 -2.1
H 1.7 -0.8 2.2
H 0.8 0.7 1.3
H 0.5 -3.1 -0.1
H 3.0 -3.4 1.3
H 1.2 1.8 0.1
H -0.9 3.7 -0.2
H -2.4 1.5 -0.4
H -2.3 0.2 -1.5
H -1.0 1.7 -2.8

20
product, -3.0 kcal/mol relative to the reactant
N 2.0 -0.7 0.8
C 0.9 -1.3 0.6
N 0.4 -2.4 1.3
S 1.3 -3.3 2.4
C -0.0 -0.7 -0.4
Cl -0.7 -1.9 -1.5
C -0.3 0.6 -0.5
C 0.2 1.6 0.4
S -1.2 2.5 1.3
C -1.3 1.1 -1.6
O -0.9 2.4 -2.1
H 2.5 -1.2 1.6
H 0.8 1.2 1.2
H -0.4 -2.8 0.9
H 2.1 -4.0 1.5
H 0.7 2.4 -0.1
H -1.6 3.3 0.3
H -2.3 1.2 -1.2
H -1.3 0.4 -2.4
H -0.1 2.3 -2.6

Bond lengths, start to saddle to product (Å; atoms in order): N1–H13 1.01, 1.26, 2.34; C8–H13 2.58, 1.41, 1.08


CPC[C@@]1(Cl)C[C@H]1N → CP/C=C1\CC1N.Cl (loss of hydrogen chloride)

19
reactant, positions in Å
C -3.2 0.2 -0.5
P -1.9 0.8 0.7
C -0.4 0.5 -0.4
C 0.9 0.7 0.4
Cl 1.2 2.4 0.8
C 1.4 -0.3 1.3
C 2.1 -0.1 0.0
N 2.0 -1.1 -0.9
H -2.9 -0.7 -1.0
H -3.3 1.0 -1.3
H -4.1 0.1 0.0
H -1.8 -0.4 1.4
H -0.4 -0.5 -0.8
H -0.4 1.2 -1.2
H 0.8 -1.2 1.4
H 1.8 0.0 2.3
H 3.1 0.5 0.1
H 2.6 -1.9 -0.7
H 2.3 -0.8 -1.9

19
transition state, 62.8 kcal/mol above the reactant
C -3.2 0.7 -0.7
P -2.0 -0.1 0.5
C -0.5 0.0 -0.5
C 0.7 0.1 0.2
Cl 0.9 2.7 -0.4
C 1.4 0.1 1.5
C 2.2 -0.3 0.2
N 2.4 -1.7 -0.1
H -3.1 0.3 -1.7
H -3.0 1.8 -0.7
H -4.2 0.5 -0.3
H -2.3 -1.5 0.2
H -0.4 -0.4 -1.5
H -0.3 1.2 -0.6
H 1.0 -0.7 2.2
H 1.6 1.0 2.0
H 2.9 0.5 -0.1
H 3.1 -2.0 0.5
H 2.6 -1.8 -1.0

19
product, +23.7 kcal/mol relative to the reactant
C -3.0 0.9 -0.8
P -2.1 -0.1 0.5
C -0.6 -0.4 -0.4
C 0.6 -0.4 0.3
Cl 0.4 3.1 -0.4
C 1.3 -0.2 1.5
C 2.1 -0.5 0.2
N 2.6 -1.8 0.0
H -2.9 0.5 -1.8
H -2.6 1.9 -0.7
H -4.1 1.0 -0.5
H -2.7 -1.4 0.1
H -0.6 -0.6 -1.5
H 0.2 1.9 -0.4
H 1.2 -1.0 2.2
H 1.4 0.8 2.0
H 2.6 0.4 -0.2
H 3.6 -1.8 0.4
H 2.6 -2.0 -0.9

Bond lengths, start to saddle to product (Å; atoms in order): C3–H14 1.09, 1.22, 2.36; C4–Cl5 1.77, 2.65, 3.55; Cl5–H14 2.85, 1.86, 1.29